Computed reactant, transition state and product (electronic energies, gas phase; machine-learned potential, ±0.6 kcal/mol)

NC1[SiH2]CSCN1N → N/C=N/CSC[SiH2]N

Reactant (Å):
N -2.20 -0.19 -0.40
C -0.80 0.21 -0.43
Si 0.36 -1.21 -0.94
C 2.07 -0.45 -0.84
S 2.29 0.26 0.81
C 0.84 1.37 0.90
N -0.49 0.81 0.87
N -0.61 -0.23 1.88
H -2.44 -0.79 -1.17
H -2.80 0.63 -0.44
H -0.61 1.01 -1.16
H 0.26 -2.43 -0.12
H 0.01 -1.55 -2.34
H 2.23 0.30 -1.62
H 2.84 -1.21 -0.95
H 0.98 1.89 1.85
H 0.90 2.11 0.10
H -1.55 -0.60 1.72
H -0.67 0.26 2.76

Transition state (Å), 39 kcal/mol above it:
N -2.19 0.32 -0.87
C -0.81 0.56 -0.56
Si 0.23 -1.31 -0.34
C 1.87 -0.40 -0.58
S 2.19 0.61 0.89
C 0.64 1.56 1.05
N -0.62 0.89 0.77
N -0.38 -0.85 1.34
H -2.28 -0.29 -1.67
H -2.71 1.17 -1.06
H -0.22 1.17 -1.24
H 0.71 -2.64 0.19
H -0.49 -1.84 -1.54
H 1.91 0.21 -1.48
H 2.69 -1.11 -0.60
H 0.65 1.89 2.09
H 0.68 2.43 0.40
H -1.38 -1.00 1.49
H 0.14 -1.16 2.16

Product (Å), at -45 kcal/mol:
N -2.45 0.65 -0.77
C -1.20 1.20 -0.66
Si 0.48 -1.67 -0.07
C 2.01 -0.55 -0.03
S 2.01 0.84 1.13
C 0.72 1.89 0.42
N -0.58 1.25 0.45
N -0.53 -1.61 1.30
H -2.71 0.32 -1.68
H -2.72 0.06 -0.01
H -0.80 1.61 -1.59
H 0.95 -3.07 -0.19
H -0.27 -1.34 -1.30
H 2.25 -0.19 -1.03
H 2.86 -1.15 0.29
H 0.71 2.76 1.07
H 1.01 2.20 -0.58
H -0.69 -0.69 1.70
H -0.42 -2.31 2.01

Bond lengths, start to saddle to product (Å; atoms in order): C2-Si3 1.90, 2.15, 3.38; N7-N8 1.45, 1.85, 2.98; Si3-N8 3.14, 1.85, 1.71